Computed reactions and their energies (gas phase, no zero-point energy; reactants and products apart; closed-shell steps only)

{
 "reactant": "N#CC(=S)CN",
 "reactions_kcal_mol": [
  {
   "product": "N#C/C(S)=C\\N",
   "reaction_energy": -10.0,
   "error": 0.4,
   "type": "[1,3] hydrogen shift"
  },
  {
   "product": "[C-]#[N+]C(=S)CN",
   "reaction_energy": 20.2,
   "error": 0.4,
   "type": "[1,2] shift of a group"
  },
  {
   "product": "C=N.N=C=C=S",
   "reaction_energy": 61.4,
   "error": 2.0
  },
  {
   "product": "[CH2-][NH2+]C(=S)C#N",
   "reaction_energy": 74.7,
   "error": 2.1,
   "type": "[1,2] shift of a group"
  },
  {
   "product": "N=C1NCC1=S",
   "reaction_energy": 12.4,
   "error": 0.4
  }
 ]
}

{
 "reactant": "C=C1CCSC(C)(C)O1",
 "reactions_kcal_mol": [
  {
   "product": "C=C(C)SCCC(C)=O",
   "reaction_energy": -0.4,
   "error": 0.6
  },
  {
   "product": "C=C(C)OC(=C)CCS",
   "reaction_energy": 19.5,
   "error": 0.6
  },
  {
   "product": "C=C(CC=S)OC(C)C",
   "reaction_energy": 18.2,
   "error": 0.6
  },
  {
   "product": "C=CC(=C)OC(C)(C)S",
   "reaction_energy": 19.1,
   "error": 0.6
  },
  {
   "product": "CC1(C)O[C@@]2(C)C[C@H]2S1",
   "reaction_energy": 8.5,
   "error": 0.6
  },
  {
   "product": "CC(C)=S.O=C1CCC1",
   "reaction_energy": 23.7,
   "error": 0.7
  },
  {
   "product": "C=C=CCSC(C)(C)O",
   "reaction_energy": 26.7,
   "error": 0.6
  },
  {
   "product": "C=C1CCSCC(C)O1",
   "reaction_energy": 5.4,
   "error": 0.6
  }
 ]
}

{
 "reactant": "C=C1[C@@H](C)CCC[C@]1(N)OC",
 "reactions_kcal_mol": [
  {
   "product": "C=O.CC1=C(N)CCCC1C",
   "reaction_energy": 11.5,
   "error": 0.8,
   "type": "loss of formaldehyde"
  },
  {
   "product": "C=C1C(=N)CCCC1C.CO",
   "reaction_energy": 15.3,
   "error": 0.8,
   "type": "loss of methanol"
  },
  {
   "product": "CO[C@@]12CCC[C@H](C)[C@]1(C)N2",
   "reaction_energy": 11.6,
   "error": 0.8
  }
 ]
}

{
 "reactant": "CC#CSCS.OC1=CSBO1",
 "reactions_kcal_mol": [
  {
   "product": "C/C(=C\\SCS)C1SBOC1=O",
   "reaction_energy": -52.3,
   "error": 0.8,
   "type": "addition"
  },
  {
   "product": "C/C=C(\\SCS)C1SBOC1=O",
   "reaction_energy": -51.6,
   "error": 0.8,
   "type": "addition"
  },
  {
   "product": "C=C=C(SCS)[C@@H]1SBO[C@H]1O",
   "reaction_energy": -14.8,
   "error": 0.8,
   "type": "addition"
  }
 ]
}

{
 "reactant": "C[C@@H]1C[C@H]1[CH+]CCl",
 "reactions_kcal_mol": [
  {
   "product": "[CH2+][C@@H]1[C@@H](C)[C@H]1CCl",
   "reaction_energy": 5.4,
   "error": 0.5,
   "type": "[1,3] shift of a group"
  },
  {
   "product": "CC[CH+]/C=C/CCl",
   "reaction_energy": -3.7,
   "error": 0.5
  },
  {
   "product": "ClCC1[CH+]CCC1",
   "reaction_energy": -3.6,
   "error": 0.5
  }
 ]
}

{
 "reactant": "C#C[C@@H]1S[C@H]1O.N#CO/C=C\\N",
 "reactions_kcal_mol": [
  {
   "product": "C=C(N/C=C\\OC#N)[C@@H]1S[C@H]1O",
   "reaction_energy": -37.5,
   "error": 0.8,
   "type": "addition"
  }
 ]
}

{
 "reactant": "C#CC(CC)N=C",
 "reactions_kcal_mol": [
  {
   "product": "C#C/C=N\\C.C=C",
   "reaction_energy": 25.2,
   "error": 0.5,
   "type": "loss of ethylene"
  },
  {
   "product": "C#C/C=N/C.C=C",
   "reaction_energy": 25.5,
   "error": 0.5,
   "type": "loss of ethylene"
  },
  {
   "product": "C=C.C=C=CN=C",
   "reaction_energy": 25.8,
   "error": 0.5,
   "type": "loss of ethylene"
  },
  {
   "product": "C#C[C-](CC)[NH+]=C",
   "reaction_energy": 20.2,
   "error": 0.5,
   "type": "[1,2] hydrogen shift"
  },
  {
   "product": "CCC1=NCC=C1",
   "reaction_energy": -43.9,
   "error": 0.5
  }
 ]
}

{
 "reactant": "CC=C=C1OCNS1",
 "reactions_kcal_mol": [
  {
   "product": "C/C=C1\\SC1=O.C=N",
   "reaction_energy": 4.2,
   "error": 0.6
  },
  {
   "product": "C=CC#CSNCO",
   "reaction_energy": 7.6,
   "error": 0.6
  }
 ]
}

{
 "reactant": "CC(C=O)C(=O)CS",
 "reactions_kcal_mol": [
  {
   "product": "C[C@@H]1C(=O)CS[C@@H]1O",
   "reaction_energy": -11.6,
   "error": 0.6
  },
  {
   "product": "C[C@@H]1C(=O)CS[C@H]1O",
   "reaction_energy": -11.2,
   "error": 0.6
  },
  {
   "product": "C[C@@H](C=O)[C@]1(O)CS1",
   "reaction_energy": 9.1,
   "error": 0.6
  },
  {
   "product": "C[C@@H]1/C(=C\\S)O[C@H]1O",
   "reaction_energy": 19.4,
   "error": 0.6
  },
  {
   "product": "C/C(C=O)=C(\\O)CS",
   "reaction_energy": 3.2,
   "error": 0.6,
   "type": "[1,3] hydrogen shift"
  },
  {
   "product": "C/C(=C/O)C(=O)CS",
   "reaction_energy": -4.4,
   "error": 0.6,
   "type": "[1,3] hydrogen shift"
  },
  {
   "product": "CC(C=O)/C(O)=C\\S",
   "reaction_energy": 8.5,
   "error": 0.6,
   "type": "[1,3] hydrogen shift"
  },
  {
   "product": "CC(C=O)/C(O)=C/S",
   "reaction_energy": 5.7,
   "error": 0.6,
   "type": "[1,3] hydrogen shift"
  },
  {
   "product": "C=S.CC(C=O)C=O",
   "reaction_energy": 33.4,
   "error": 0.6
  }
 ]
}

{
 "reactant": "C1CO[C@@H]2CS[C@H]2O1",
 "reactions_kcal_mol": [
  {
   "product": "C1=COCCO1.C=S",
   "reaction_energy": 18.6,
   "error": 0.6,
   "type": "retro-[2+2] cycloaddition"
  }
 ]
}

{
 "reactant": "N=C1CCC2=C1CCO2",
 "reactions_kcal_mol": [
  {
   "product": "C/C=C1/C(=N)CCC1=O",
   "reaction_energy": -5.4,
   "error": 0.6
  },
  {
   "product": "NC1=CCC2=C1CCO2",
   "reaction_energy": 10.0,
   "error": 0.6,
   "type": "[1,3] hydrogen shift"
  },
  {
   "product": "NC1=C2CCOC2=CC1",
   "reaction_energy": 7.2,
   "error": 0.6,
   "type": "[1,5] hydrogen shift"
  },
  {
   "product": "N#CCCC1=CCCO1",
   "reaction_energy": 0.4,
   "error": 0.6
  }
 ]
}

{
 "reactant": "C=C(C)C(C)(CO)B(C)C=S",
 "reactions_kcal_mol": [
  {
   "product": "CB1SC1C/C(C)=C(\\C)CO",
   "reaction_energy": -20.2,
   "error": 0.8
  },
  {
   "product": "C=C(C)C(C)B(C)C=S.C=O",
   "reaction_energy": 17.6,
   "error": 0.8,
   "type": "loss of formaldehyde"
  }
 ]
}